Calculated reactions, lowest barriers found (gas phase, electronic energies; reactants and products apart; closed-shell steps only)

**C=NC=C=CN.O=c1cco[nH]1**

| product | barrier (kcal/mol) | reaction energy (kcal/mol) | kind |
|---|---|---|---|
| C=N/C=C(\C=N)C1CC(=O)NO1 | 13.8 ± 0.8 | -35.1 ± 0.8 | addition |
| C=NC#C[C@@H](N)[C@@]1(O)C=CON1 | 43.0 ± 0.9 | 6.9 ± 0.8 | addition |

---

**C[C@@H]1N=C[C@@H]1F.OCCC(=S)Cl**

| product | barrier (kcal/mol) | reaction energy (kcal/mol) | kind |
|---|---|---|---|
| CC1=N[C@@H]([C@@](S)(Cl)CCO)[C@@H]1F | 28.7 ± 0.8 | -28.7 ± 0.8 | addition |
| CC1=N[C@@H]([C@](S)(Cl)CCO)[C@@H]1F | 30.3 ± 0.8 | -26.0 ± 0.8 | addition |
| CC(CF)/N=C\OCCC(=S)Cl | 71.7 ± 0.9 | -28.7 ± 0.8 |  |
| C=N[C@@H](C)[C@@H](F)OCCC(=S)Cl | 74.3 ± 2.2 | -27.0 ± 0.8 |  |

---

**N#COC(=O)C#CCN**

| product | barrier (kcal/mol) | reaction energy (kcal/mol) | kind |
|---|---|---|---|
| C#CC(=O)OC#N.C=N | 69.0 ± 0.7 | 27.2 ± 0.6 |  |
| N#COC(=O)/C=C1\CN1 | 86.8 ± 2.1 | -1.9 ± 0.6 |  |

---

**C/N=C1\N[C@@H](O)[C@@H]1N**

| product | barrier (kcal/mol) | reaction energy (kcal/mol) | kind |
|---|---|---|---|
| C/N=C(\N)C(N)C=O | 45.1 ± 0.6 | -14.6 ± 0.6 |  |

---

**C/N=N\C(=O)[C@@]1(C)[C@@H]2C[C@@H]21**

| product | barrier (kcal/mol) | reaction energy (kcal/mol) | kind |
|---|---|---|---|
| C=N/N=C(\O)[C@@]1(C)[C@@H]2C[C@@H]21 | 31.9 ± 0.8 | -15.0 ± 0.7 | [1,5] hydrogen shift |

---

**C=C(C)N1NC1(C)CO**

| product | barrier (kcal/mol) | reaction energy (kcal/mol) | kind |
|---|---|---|---|
| C=C(CO)NN=C(C)C | 38.8 ± 0.7 | -13.5 ± 0.6 |  |
| C=C(C)[N-]/[NH+]=C(\C)CO | 39.4 ± 0.6 | 4.7 ± 0.6 | ring opening |
| CC12COC(C)(C)N1N2 | 49.6 ± 0.7 | -15.6 ± 0.6 |  |
| C[C@@H]1COC[C@@]2(C)NN12 | 75.7 ± 0.6 | -3.5 ± 0.6 |  |
| C=C(C)[NH+]1NC1(C)[CH-]O | 75.9 ± 0.6 | 75.1 ± 0.6 | [1,3] hydrogen shift |

---

**C=C(C)CN.CP(S)CC=S**

| product | barrier (kcal/mol) | reaction energy (kcal/mol) | kind |
|---|---|---|---|
| C=C(CN)CSCCP(C)S | 21.8 ± 0.8 | -20.4 ± 0.8 | addition |
| CC(CN)CSP(C)CC=S | 54.2 ± 2.1 | -20.9 ± 0.8 | addition |
| CP(S)CC(=S)C(C)(C)CN | 73.9 ± 0.8 | -26.8 ± 0.8 | addition |

---

**CC1CC=C1F.OC/N=C(\F)Br**

| product | barrier (kcal/mol) | reaction energy (kcal/mol) | kind |
|---|---|---|---|
| C[C@@H]1CC[C@@]1(F)[C@@](F)(Br)/N=C/O | 30.5 ± 0.9 | -45.2 ± 0.8 | addition |
| C[C@@H]1C[C@@H]([C@@](F)(Br)/N=C\O)[C@@H]1F | 34.4 ± 0.9 | -43.7 ± 0.9 | addition |
| CC1=C(F)[C@@H](N(CO)[C@@H](F)Br)C1 | 43.6 ± 0.8 | -20.3 ± 0.8 | addition |
| C[C@@H]1C=C[C@@]1(F)N(CO)[C@H](F)Br | 45.5 ± 0.8 | -20.7 ± 0.8 | addition |
| C[C@@H]1CC[C@@]1(F)OC/N=C(\F)Br | 52.3 ± 0.8 | -27.5 ± 0.8 | addition |
| C=N[C@@](F)(Br)[C@]1(F)[C@@H](C)C[C@@H]1O | 52.5 ± 0.9 | -27.1 ± 0.9 |  |

---

**CC(=S)C(C)C1=C(C)N1**

| product | barrier (kcal/mol) | reaction energy (kcal/mol) | kind |
|---|---|---|---|
| C/C=C1N=C/1C.CC=S | 40.2 ± 0.6 | 4.0 ± 0.7 |  |

---

**C/C=C1\SC1F.CC1CS1**

| product | barrier (kcal/mol) | reaction energy (kcal/mol) | kind |
|---|---|---|---|
| C=C[C@@]1(C[C@@H](C)S)S[C@@H]1F | 58.0 ± 2.1 | -27.6 ± 0.7 |  |
| C/C=C1\C[C@@H](C)SS[C@@H]1F | 60.6 ± 2.1 | -49.7 ± 0.7 |  |

---

**C1=C2CN(CO2)O1**

| product | barrier (kcal/mol) | reaction energy (kcal/mol) | kind |
|---|---|---|---|
| O=CC12CN1CO2 | 5.2 ± 2.1 | -71.4 ± 2.1 | [1,3] shift of a group |

---

**C=CSC(=S)Br.OCC1C=C1S**

| product | barrier (kcal/mol) | reaction energy (kcal/mol) | kind |
|---|---|---|---|
| OC[C@@H]1C(=S)[C@@H]1CCSC(=S)Br | 23.7 ± 0.8 | -42.5 ± 0.8 | addition |
| C[C@@H](SC(=S)Br)[C@@H]1C(=S)[C@@H]1CO | 24.3 ± 0.8 | -45.5 ± 0.8 | addition |
| C[C@@H](SC(=S)Br)[C@]1(S)C=C1CO | 36.1 ± 0.8 | -30.1 ± 0.8 | addition |
| C[C@@H](OC[C@@H]1C=C1S)SC(=S)Br | 52.8 ± 0.9 | -22.8 ± 0.8 | addition |